Easiest reactions found, calculated (gas phase, no zero-point energy; products apart; closed-shell steps only)

reactant: CC1=C(N)[Si](N)(O)CN1
product: CC1=[NH+][CH-][Si@@](N)(O)[C@H]1N
reaction energy: +30.1 ± 0.6 kcal/mol
barrier: 51.6 ± 0.7 kcal/mol

reactant: CC1=C(N)[Si](N)(O)CN1
product: CN/C(C)=C(/N)[Si](N)=O
reaction energy: +20.7 ± 0.7 kcal/mol
barrier: 58.3 ± 0.6 kcal/mol

reactant: CC1=C(N)[Si](N)(O)CN1
product: C=C1NC[Si]([NH3+])(O)[C-]1N
reaction energy: +57.0 ± 0.6 kcal/mol
barrier: 71.9 ± 0.6 kcal/mol

reactant: CC1=C(N)[Si](N)(O)CN1
product: C/N=C(C)\C(N)=[Si](\N)O
reaction energy: +48.4 ± 0.7 kcal/mol
barrier: 91.7 ± 0.7 kcal/mol

reactant: CC1=C(N)[Si](N)(O)CN1
product: C[C@@H]1NC[Si@](N)(O)C1=N
reaction energy: +8.9 ± 0.6 kcal/mol
barrier: 99.3 ± 0.6 kcal/mol

reactant: C[C@@]1(N)CN[C@H](N)O1
product: CC(N)(O)C/N=C/N
reaction energy: +0.6 ± 0.6 kcal/mol
barrier: 47.5 ± 0.6 kcal/mol

reactant: C[C@@]1(N)CN[C@H](N)O1
product: CC(=N)CNC(N)O
reaction energy: +7.5 ± 0.6 kcal/mol
barrier: 49.2 ± 0.6 kcal/mol

reactant: C[C@@]1(N)CN[C@H](N)O1
product: CC(N)(O)CNC=N
reaction energy: +4.2 ± 0.6 kcal/mol
barrier: 49.5 ± 0.6 kcal/mol

reactant: CC#CC#CC#CC(C)=O
product: C=C(O)C#CC#CC#CC
reaction energy: +9.1 ± 0.4 kcal/mol
barrier: 69.5 ± 0.4 kcal/mol

reactant: CC#CC#CC#CC(C)=O
product: CC(=O)C1=C=C=C=C=C1C
reaction energy: +45.5 ± 0.4 kcal/mol
barrier: 70.9 ± 0.4 kcal/mol

reactant: CC#CC#CC#CC(C)=O
product: C#CC#CC#CC.C=C=O
reaction energy: +28.4 ± 0.4 kcal/mol
barrier: 84.4 ± 0.4 kcal/mol

reactant: CC#CC#CC#CC(C)=O
product: CC#CC=C=C=C1CC1=O
reaction energy: +33.1 ± 0.4 kcal/mol
barrier: 85.6 ± 0.4 kcal/mol

reactant: F[C@@H]1CO[C@H]1Br
product: Br.FC1=COC1
reaction energy: +32.2 ± 0.4 kcal/mol
barrier: 52.7 ± 0.4 kcal/mol

reactant: F[C@@H]1CO[C@H]1Br
product: C=CF.O=CBr
reaction energy: +1.4 ± 0.4 kcal/mol
barrier: 67.5 ± 2.1 kcal/mol

reactant: F[C@@H]1CO[C@H]1Br
product: F[C-]1C[OH+]C1Br
reaction energy: +90.2 ± 0.4 kcal/mol
barrier: 92.1 ± 0.4 kcal/mol

reactant: S=CC1CCC=CS1
product: S[C@@H]1[C@@H]2C=CC[C@H]1S2
reaction energy: +1.6 ± 0.6 kcal/mol
barrier: 44.4 ± 0.6 kcal/mol

reactant: S=CC1CCC=CS1
product: S/C=C1\CCC=CS1
reaction energy: -1.8 ± 0.6 kcal/mol
barrier: 58.7 ± 0.6 kcal/mol

reactant: S=CC1CCC=CS1
product: S=C=CCCCC=S
reaction energy: +21.9 ± 0.6 kcal/mol
barrier: 63.2 ± 0.6 kcal/mol

reactant: S=CC1CCC=CS1
product: S=C/C=C/CCC=S
reaction energy: +16.1 ± 0.6 kcal/mol
barrier: 68.6 ± 0.6 kcal/mol

reactant: NN1COC1=C=CN1CN1
product: N=C/N=C\C=C1\OCN1N
reaction energy: -61.2 ± 0.7 kcal/mol
barrier: 28.0 ± 2.2 kcal/mol

reactant: NN1COC1=C=CN1CN1
product: NN1CO/C1=C/[CH-][N+]1=NC1
reaction energy: -3.2 ± 0.7 kcal/mol
barrier: 28.3 ± 0.7 kcal/mol

reactant: NN1COC1=C=CN1CN1
product: C=[N+](N)C([O-])=C=CN1CN1
reaction energy: -1.0 ± 0.8 kcal/mol
barrier: 33.0 ± 0.7 kcal/mol

reactant: NN1COC1=C=CN1CN1
product: C=[NH+][N-]C=C=C1OCN1N
reaction energy: -4.0 ± 0.7 kcal/mol
barrier: 37.2 ± 0.7 kcal/mol

reactant: NN1COC1=C=CN1CN1
product: N=NCOC#CCN1CN1
reaction energy: +5.0 ± 0.7 kcal/mol
barrier: 53.5 ± 0.8 kcal/mol

reactant: NN1COC1=C=CN1CN1
product: NN1COC1=C=[C-]N1C[NH2+]1
reaction energy: +61.6 ± 0.8 kcal/mol
barrier: 63.8 ± 0.7 kcal/mol

reactant: NN1COC1=C=CN1CN1
product: C#CC1OCN1N.C1=NN1
reaction energy: +38.9 ± 0.7 kcal/mol
barrier: 66.7 ± 0.7 kcal/mol